Calculated reactions, lowest barriers found (gas phase, no zero-point energy; relative to separate molecules; products apart, ions in contact; closed-shell steps only)

**O=C(F)N=C=C1CC1**
1. C=C1C/C1=N/C(=O)F; energy change 11 ± 2 kJ/mol, Ea = 198 ± 9 kJ/mol
2. O/C(F)=N\C1=C2CC21; energy change 134 ± 2 kJ/mol, Ea = 206 ± 2 kJ/mol
3. FC1=NC#CCCO1; energy change 108 ± 3 kJ/mol, Ea = 234 ± 2 kJ/mol
4. O=C(F)N1C#CCC1; energy change 190 ± 2 kJ/mol, Ea = 366 ± 2 kJ/mol

**CSC1=CC1O**
1. CS[C]/C=C\O; energy change -1 ± 2 kJ/mol, Ea = 113 ± 2 kJ/mol
2. C=C(C=O)SC; energy change -157 ± 2 kJ/mol, Ea = 148 ± 2 kJ/mol

**NCC#CCCF**
1. FCCC1=[C-]C[NH2+]1; energy change 244 ± 2 kJ/mol, Ea = 252 ± 2 kJ/mol
2. [NH3+]CC#C[CH-]CF; energy change 213 ± 2 kJ/mol, Ea = 255 ± 2 kJ/mol
3. C=CC#CCN.F; energy change 46 ± 2 kJ/mol, Ea = 260 ± 2 kJ/mol
4. NCC(F)=C1CC1; energy change 16 ± 2 kJ/mol, Ea = 332 ± 2 kJ/mol
5. C#CCCF.C=N; energy change 102 ± 2 kJ/mol, Ea = 336 ± 2 kJ/mol
6. C=C=C(CN)CF; energy change 2 ± 2 kJ/mol, Ea = 338 ± 2 kJ/mol
7. FCC/C=C1\CN1; energy change 36 ± 2 kJ/mol, Ea = 394 ± 2 kJ/mol

**CPC1=CCO1.NC1CNPC1**
1. CP[C@@H]1OC[C@H]1P1C[C@H](N)CN1; energy change -127 ± 4 kJ/mol, Ea = 119 ± 4 kJ/mol
2. CP[C@@H]1OC[C@H]1P1C[C@@H](N)CN1; energy change -122 ± 4 kJ/mol, Ea = 196 ± 4 kJ/mol
3. CP[C@@]1(N2C[C@@H](N)CP2)CCO1; energy change -100 ± 4 kJ/mol, Ea = 210 ± 4 kJ/mol
4. CP[C@@H]1OC[C@H]1N1C[C@@H](N)CP1; energy change -86 ± 4 kJ/mol, Ea = 345 ± 4 kJ/mol

**COc1ccc(CC#CC2CC2)cc1**
1. C/C=C/C#CCc1ccc(OC)cc1; energy change -40 ± 2 kJ/mol, Ea = 263 ± 9 kJ/mol

**C[C@@H](N)CN(C)[C@@H](C)O**
1. CC=O.CNCC(C)N; energy change 61 ± 3 kJ/mol, Ea = 170 ± 3 kJ/mol
2. CC(O)N(C)C.CC=N; energy change 85 ± 3 kJ/mol, Ea = 401 ± 3 kJ/mol

**C=CNCO.O=C(CS)CCl**
1. OC/N=C/CC(O)(CS)CCl; energy change -74 ± 3 kJ/mol, Ea = 41 ± 3 kJ/mol
2. C/C=N/CO.O=C(CS)CCl; energy change -10 ± 3 kJ/mol, Ea = 69 ± 3 kJ/mol
3. C/C=[NH+]/CO.O=C(C[S-])CCl; energy change 12 ± 3 kJ/mol, Ea = 89 ± 3 kJ/mol
4. OCNCCO/C(=C\Cl)CS; energy change 2 ± 3 kJ/mol, Ea = 186 ± 3 kJ/mol
5. O=C(CCl)CSCCNCO; energy change -82 ± 3 kJ/mol, Ea = 232 ± 4 kJ/mol

**C=CC(=N)CF.CC(O)N1CN1**
1. C/C=C(/[NH-])CF.CC(O)[N+]1=NC1; energy change 195 ± 9 kJ/mol, Ea = 220 ± 9 kJ/mol
2. CC(OCCC(=N)CF)N1CN1; energy change -46 ± 4 kJ/mol, Ea = 247 ± 4 kJ/mol